Computed activation energies (gas phase, no zero-point energy; from a machine-learned potential, ±0.6 kcal/mol)

reactant: CCN(C)/C(C)=[N:1]\[CH2:2][OH:3]
product: CCN(C)C(C)=[NH:1].[CH2:2]=[O:3]
bonds: broken N1–C2, O3–H4; formed N1–H4
barrier: 38 kcal/mol

reactant: C/C([N:3](C)[CH2:2][CH3:1])=[N:4]/CO
product: C/C(=[N:3]\C)[NH:4]CO.[CH2:1]=[CH2:2]
bonds: broken C1–H5, C2–N3; formed N4–H5
barrier: 55 kcal/mol

reactant: C/C(=N/[CH2:3]O)[N:2](C)[CH2:1]C
product: CC(/N=[CH:3]/O)=[N:2]\C.C[CH3:1]
bonds: broken C1–N2, C3–H4; formed C1–H4
barrier: 65 kcal/mol

reactant: CC[N:1](/C(C)=N\[CH2:3]O)[CH3:2]
product: CC/[N:1]=C(C)/N=[CH:3]/O.[CH4:2]
bonds: broken N1–C2, C3–H4; formed C2–H4
barrier: 69 kcal/mol